Calculated reaction path (electronic energies, gas phase; from a machine-learned potential, ±0.5 kcal/mol)

CC1=CNC(N)O1 → C/C(O)=C/NC=N

Start (Å)
C -1.89 -0.29 1.14
C -0.68 -0.36 0.30
C 0.35 -1.21 0.26
N 1.30 -0.78 -0.72
C 0.83 0.53 -1.13
N 1.68 1.54 -0.60
O -0.53 0.64 -0.64
H -2.78 -0.32 0.52
H -1.92 -1.14 1.83
H -1.91 0.63 1.72
H 0.52 -2.08 0.86
H 1.36 -1.42 -1.50
H 0.77 0.64 -2.21
H 1.23 2.44 -0.64
H 1.90 1.32 0.37

Saddle point (Å), 17.6 kcal/mol above the start
C -1.85 -0.37 1.22
C -0.76 -0.20 0.21
C 0.36 -1.01 0.25
N 1.18 -0.79 -0.92
C 1.23 0.49 -1.27
N 1.66 1.44 -0.42
O -0.87 0.71 -0.68
H -2.78 -0.60 0.71
H -1.63 -1.17 1.93
H -1.99 0.56 1.77
H 0.56 -1.84 0.89
H 0.98 -1.39 -1.70
H 1.24 0.74 -2.32
H 1.41 2.38 -0.68
H 1.49 1.22 0.55

Product (Å), -5.4 kcal/mol from the start
C -1.51 -0.52 1.79
C -0.76 -0.12 0.57
C 0.21 -0.90 0.06
N 0.99 -0.66 -1.10
C 1.44 0.51 -1.59
N 1.14 1.65 -1.08
O -1.17 1.06 0.07
H -2.58 -0.56 1.56
H -1.19 -1.49 2.16
H -1.38 0.22 2.58
H 0.44 -1.83 0.56
H 1.32 -1.48 -1.57
H 2.09 0.39 -2.45
H 1.58 2.40 -1.59
H -0.40 1.47 -0.40

Bond lengths, start to saddle to product (Å; atoms in order): C5-O7 1.46, 2.20, 3.14; N6-H15 1.01, 1.01, 1.69; O7-H15 2.72, 2.71, 0.99